[1,3] hydrogen shift: 25 computed examples (electronic energies, gas phase; closed-shell steps only)

(barrier, reaction energy; eV)
O=C(/C=C\O)CCl>>O=CCC(=O)CCl  3.02 ± 0.02  0.22 ± 0.02
O=C(/C=C\O)CC1CO1>>O/C=C\C(O)=C/C1CO1  2.86 ± 0.02  0.69 ± 0.02
O=C(/C=C\O)COC(F)(F)F>>O=CCC(=O)COC(F)(F)F  3.10 ± 0.03  0.23 ± 0.03
C/C=C\C(=O)NC>>CC=C=C(O)NC  3.01 ± 0.02  1.74 ± 0.02
O=C(/C=C(\O)S)CBr>>O/C(S)=C\C(O)=C/Br  2.83 ± 0.02  0.86 ± 0.02
CS(=O)(=O)CC(=O)/C=C\O>>CS(=O)(O)=CC(=O)/C=C\O  2.52 ± 0.03  1.48 ± 0.03
C/C(O)=C/C(=O)CCCO>>CC(O)=C=C(O)CCCO  3.45 ± 0.02  1.74 ± 0.02
CSCC(=O)/C=C(/O)Cl>>CSCC(=O)CC(=O)Cl  2.41 ± 0.03  -0.63 ± 0.03
C=C(C(=O)O)C(C)(N)S>>C=C(C(=O)O)C(C)([NH3+])[S-]  1.22 ± 0.03  0.60 ± 0.03
CP(C)/C(O)=C/C(=O)CCl>>CP(C)/C(O)=C/C(O)=C\Cl  3.32 ± 0.03  0.72 ± 0.03
O=CCC(=O)C=C(O)O>>O=C(C=C(O)O)/C=C/O  2.78 ± 0.02  0.12 ± 0.02
C=C(N)S>>CC(=N)S  2.59 ± 0.01  -0.29 ± 0.01
CCC(/C=C(\F)CN=O)CO>>CCC(/C=C(F)/C=N/O)CO  2.60 ± 0.03  -0.72 ± 0.03
CC/C(O)=C/C(C)=O>>C=C(O)/C=C(\O)CC  3.42 ± 0.01  0.81 ± 0.01
NC1=CC=C=C1F>>N=C1CC=C=C1F  2.79 ± 0.02  -0.04 ± 0.02
CC/C(Cl)=C(\S)CS>>CCC(Cl)C(=S)CS  2.56 ± 0.02  -0.02 ± 0.02
CCC(=C=C(C)C)C#N>>C=C(C)/C=C(\C#N)CC  2.89 ± 0.03  -0.58 ± 0.03
N/C(O)=C\C(=O)CC(F)(F)F>>NC(O)=C=C(O)CC(F)(F)F  3.53 ± 0.03  1.66 ± 0.03
CSCC(=O)/C=C\O>>CSCC(O)=C=CO  3.45 ± 0.02  1.63 ± 0.02
COCCC(=O)/C=C\O>>COC/C=C(O)\C=C/O  3.42 ± 0.02  0.77 ± 0.02
NC/C(O)=C/C(=O)CS>>NC/C(O)=C/C(O)=C\S  2.77 ± 0.03  0.61 ± 0.03
C=C(N)S>>CC(N)=S  1.84 ± 0.01  -0.73 ± 0.01
O=C(/C=C(/O)OC(F)(F)F)CC1CC1>>O=C(CC(=O)OC(F)(F)F)CC1CC1  2.15 ± 0.04  -0.92 ± 0.04
C=CCN(C)C(C)(C)CC>>C=[C-]C[NH+](C)C(C)(C)CC  2.81 ± 0.03  2.69 ± 0.03
CP(C)CC(=O)/C=C/O>>CP(C)CC(O)=C=CO  2.76 ± 0.03  1.26 ± 0.03